Calculated reactions, lowest barriers found (electronic energies, gas phase; reactants and products apart; closed-shell steps only; from a machine-learned potential)

Reactions of C/C=C/C(CCl)NC
  C=N.CC/C=C/CCl   Ea = 58.3 ± 0.6 kcal/mol, ΔE 18.8 ± 0.6 kcal/mol
  C=C(/C=C/C)NC.Cl   Ea = 61.1 ± 0.6 kcal/mol, ΔE 10.0 ± 0.6 kcal/mol  (loss of hydrogen chloride)
  C=C/C=C\CCl.CN   Ea = 81.6 ± 0.6 kcal/mol, ΔE 20.3 ± 0.6 kcal/mol  (loss of methylamine)
  C/N=C\CCl.C=CC   Ea = 109.4 ± 0.6 kcal/mol, ΔE 24.9 ± 0.6 kcal/mol  (loss of propene)


Reactions of C1O[C@H]1[C@H]1CO1.[CH2-][S+](C)C
  [CH2-][S+](C)CCC(O)C1CO1   Ea = 65.3 ± 2.1 kcal/mol, ΔE -38.5 ± 0.7 kcal/mol


Reactions of CC(=O)[C@H](N)[C@@H](C)N(C)C
  C[C@H]([C@@H]1O[C@]1(C)N)N(C)C   Ea = 79.5 ± 0.7 kcal/mol, ΔE 16.9 ± 0.7 kcal/mol


Reactions of CO[C@]1(C)C[SiH2][C@H](N)O1
  CC1=C[SiH2]C(N)O1.CO   Ea = 56.9 ± 0.6 kcal/mol, ΔE 17.5 ± 0.6 kcal/mol  (loss of methanol)
  CO[C@]1(C)C[SiH-][C@H]([NH3+])O1   Ea = 59.6 ± 0.6 kcal/mol, ΔE 44.9 ± 0.6 kcal/mol  ([1,3] hydrogen shift)
  COC1(C)C[SiH2][NH2+][CH-]O1   Ea = 81.0 ± 2.1 kcal/mol, ΔE 52.3 ± 0.6 kcal/mol  ([1,2] shift of a group)
  COC(N)[SiH2]CC(C)=O   Ea = 83.0 ± 0.6 kcal/mol, ΔE 2.4 ± 0.6 kcal/mol